Lowest calculated barriers found (gas phase, no zero-point energy; reactants and products apart; from a machine-learned potential)

Reactions of CCO/C=C/Cl.c1ccsosc1
1. CCO[C@@H]1[C@@H](Cl)[C@H]2C=C[C@@H]1SOS2; barrier 31.4 ± 0.9 kcal/mol   ΔE -37.4 ± 0.9 kcal/mol  ([4+2] cycloaddition)
2. CCO[C@@H]1[C@@H](Cl)[C@@H]2C=C[C@H]1SOS2; barrier 34.6 ± 0.9 kcal/mol   ΔE -37.4 ± 0.9 kcal/mol  ([4+2] cycloaddition)
Reactions of C=C/C(C)=C(/C)OPC
1. CPC/C=C(/C)C(C)=O; barrier 37.7 ± 0.7 kcal/mol   ΔE -4.6 ± 0.6 kcal/mol  ([1,5] shift of a group)
2. C=CC(C)(PC)C(C)=O; barrier 49.8 ± 2.1 kcal/mol   ΔE -2.5 ± 0.6 kcal/mol  ([1,3] shift of a group)
Reactions of C=C(O)C(=O)C(C)Br
1. C[C@@H](Br)[C@]1(O)CC1=O; barrier 41.7 ± 0.6 kcal/mol   ΔE +30.7 ± 0.6 kcal/mol
2. C=C1O[C@@]1(O)[C@@H](C)Br; barrier 53.1 ± 0.6 kcal/mol   ΔE +30.6 ± 0.6 kcal/mol
3. Br.C=CC(=O)C(=C)O; barrier 58.3 ± 0.6 kcal/mol   ΔE +19.5 ± 0.6 kcal/mol  (loss of hydrogen bromide)
4. CC(Br)/C(O)=C1\CO1; barrier 65.5 ± 2.1 kcal/mol   ΔE +41.1 ± 0.6 kcal/mol
5. CC(=O)C(=O)C(C)Br; barrier 66.2 ± 0.6 kcal/mol   ΔE -5.1 ± 0.6 kcal/mol  ([1,3] hydrogen shift)
6. C=C(O)/C(O)=C(/C)Br; barrier 72.4 ± 0.6 kcal/mol   ΔE +15.8 ± 0.6 kcal/mol  ([1,3] hydrogen shift)
7. C=C=O.CC(Br)C=O; barrier 105.8 ± 0.6 kcal/mol   ΔE +24.5 ± 0.6 kcal/mol  (loss of ketene)